Loss of acetaldehyde, calculated (gas phase, electronic energies; products apart; closed-shell steps only; ±0.7 kcal/mol)

(barrier, reaction energy; kcal/mol)
C=C(SC)C(O)(CC)OCC>>CC/C(O)=C(\C)SC.CC=O  44  5
CSC#C[C@@](F)(SC)[C@H](C)O>>CC=O.CSC=C=C(F)SC  47  16
CC1=C[C@@]1(F)O[C@H](C)O>>CC1(O)C=C1F.CC=O  57  28
CO[C@@H]1CC[C@@H](O[C@@H](C)S)S1>>CC=O.CO[C@@H]1CC[C@@H](S)S1  63  8
C=CO/C(C)=C\O/C=C/C>>C=C=CO/C=C/C.CC=O  65  22
C=N[C@@](C)(CC)[C@@H](C)O>>C=NC(C)CC.CC=O  89  13